Calculated relative energies of isomers, kJ/mol (gas phase, electronic energies; best shapes found; machine-learned potential, ±3 kJ/mol)

CC(=N)NC(=O)O < C/C(N)=N\C(=O)O < C=C(N)N=C(O)O
0, 10, 102

---

C[C@H](O)[C@@](C)(F)C#N < C[C@@H]1OC(=N)[C@]1(C)F < C[C@]1(F)C(=N)C[C@@H]1O
0, 44, 83

---

CC(=O)/C(F)=C(\C)C#N < CN=C=C1CC(=O)C1F < CN=C=C=C(F)C(C)=O < C=NC#CC(F)C(C)=O < CN=C=C(C)C(F)=C=O < C=[N+]=C=C/C(F)=C(/C)[O-] ≈ C=C(O)C(F)=C=C=NC < C=[N+]=C=C/C(F)=C(\C)[O-]
0, 174, 178, 192, 206, 213, 213, 218

---

CC1NCN=C1OCF < C/C(C=N)=N\COCF < C=NC(C)(C=N)OCF
0, 74, 89